[R]COC(C)=O with phosphine (addition): computed barriers for 9 substituents R (electronic energies, gas phase; relative to separate molecules; closed-shell steps only; lowest routes found; machine-learned potential, ±0.6 kcal/mol)

R = silyl: CC(=O)OC[SiH3].P → CC(OP)OC[SiH3]

| R | barrier (kcal/mol) | reaction energy (kcal/mol) |
|---|---|---|
| silyl | 68 | -1 |
| dihydroxyboryl | 65 | 1 |
| hydroxymethyl | 68 | -1 |
| carbamoyl | 69 | -2 |
| trifluoromethoxy | 68 | -3 |
| methoxymethyl | 72 | 1 |
| propynyl | 67 | -1 |
| H | 68 | 0 |
| fluoro | 67 | -4 |